Calculated reactions (electronic energies, gas phase; products apart; closed-shell steps only; from a machine-learned potential)

CO[C@@H](C)[C@:1]([C@@H](C)S)([Cl:2])[CH2:3][SiH3]>>CO[C@@H](C)/[C:1]([C@@H](C)S)=[CH:3]\[SiH3].[ClH:2]
broken C1–Cl2, C3–H4; formed Cl2–H4
ΔE = 61 ± 3 kJ/mol; activation energy 197 ± 3 kJ/mol

CO[C@@H](C)[C@](Cl)(C[SiH3])[C@@H:1]([CH3:2])[SH:3]>>CO[C@@H](C)[C@](Cl)(C[SiH3])[CH:1]=[CH2:2].[SH2:3]
broken C1–S3, C2–H4; formed S3–H4
ΔE = 85 ± 3 kJ/mol; activation energy 316 ± 9 kJ/mol

C[C@@H](S)[C@@](Cl)(C[SiH3])[C@@H:2]([O:1]C)[CH3:3]>>C[C@@H](S)[C@@](Cl)(C[SiH3])[CH:2]=[CH2:3].C[OH:1]
broken O1–C2, C3–H4; formed O1–H4
ΔE = 73 ± 3 kJ/mol; activation energy 318 ± 3 kJ/mol

CO[C@@H](C)[C@:1](Cl)(C[SiH3])[C@@H:2](C)[SH:3]>>CO[C@@H](C)[C@H:1](Cl)C[SiH3].C[CH:2]=[S:3]
broken C1–C2, S3–H4; formed C1–H4
ΔE = 81 ± 3 kJ/mol; activation energy 341 ± 3 kJ/mol

C[C@@H](S)[C@@](Cl)(C[SiH3])[C@H](C)[O:2][CH3:1]>>C[C@@H](S)[C@@](Cl)(C[SiH3])[C@H](C)[OH+:2][CH2-:1]
broken C1–H3; formed O2–H3
ΔE = 339 ± 3 kJ/mol; activation energy 396 ± 3 kJ/mol

CO[C@@H](C)[C@:1](Cl)(C[SiH3])[C@H:2](S)[CH3:3]>>CO[C@@H](C)[C@H:1](Cl)C[SiH3].S[CH:2]=[CH2:3]
broken C1–C2, C3–H4; formed C1–H4
ΔE = 92 ± 3 kJ/mol; activation energy 450 ± 3 kJ/mol

---

Br[C@@]12CC[C@@H:2](C1=[CH2:1])[CH2:3][CH2:4]C2>>BrC1(C[CH:4]=[CH2:3])CC[CH:2]=C1[CH3:1]
broken C2–C3, C4–H5; formed C1–H5
ΔE = 53 ± 3 kJ/mol; activation energy 281 ± 3 kJ/mol

Br[C@:2]12CCC[C@H](C1=[CH2:1])[CH2:4][CH2:3]2>>Br[C:2]1=C([CH3:1])C([CH:4]=[CH2:3])CCC1
broken C2–C3, C4–H5; formed C1–H5
ΔE = 53 ± 3 kJ/mol; activation energy 347 ± 9 kJ/mol